Computed reactions, easiest found (gas phase, electronic energies; reactants and products apart)

**CC1(Br)CC1=O.CC12NC1=C2F**
* CC1=C(F)[C@@]2(N1)C(=O)C[C@]2(C)Br, activation energy 19.1 ± 0.8 kcal/mol, energy change -99.0 ± 0.8 kcal/mol


**CBC.CP(C)CC(=O)Cl**
* CB(C)OC(Cl)CP(C)C, activation energy 12.1 ± 0.7 kcal/mol, energy change -45.9 ± 0.7 kcal/mol  (addition)
* C.CBCP(C)CC(=O)Cl, activation energy 39.4 ± 0.7 kcal/mol, energy change -2.1 ± 0.7 kcal/mol
* CB(C)CC(=O)Cl.CPC, activation energy 52.9 ± 0.7 kcal/mol, energy change -6.9 ± 0.7 kcal/mol


**O=C(Cl)Cc1cccs1.S**
* OC(S)(Cl)Cc1cccs1, activation energy 43.5 ± 0.7 kcal/mol, energy change -3.1 ± 0.7 kcal/mol  (addition)
* O=C(Cl)CC1(S)C=CCS1, activation energy 44.7 ± 0.7 kcal/mol, energy change +2.3 ± 0.7 kcal/mol  (addition)
* O=C(Cl)C[C@@H]1C=C[C@@H](S)S1, activation energy 45.9 ± 0.7 kcal/mol, energy change +0.9 ± 0.7 kcal/mol  (addition)
* O=C(Cl)C[C@@H]1SC=C[C@H]1S, activation energy 53.0 ± 2.1 kcal/mol, energy change -2.0 ± 0.7 kcal/mol  (addition)
* O=C(Cl)CC1=CCC(S)S1, activation energy 53.0 ± 0.7 kcal/mol, energy change -0.1 ± 0.7 kcal/mol  (addition)
* O=C(Cl)CC1(S)CC=CS1, activation energy 53.8 ± 0.7 kcal/mol, energy change +0.1 ± 0.7 kcal/mol  (addition)